[1,5] shift of a group: 10 computed examples (gas phase, electronic energies; closed-shell steps only)

reaction energy in kcal/mol
C[Si](C)(C)C(F)c1ccccc1 → C[Si](C)(C)C1C=CC(=CF)C=C1: 22.8 ± 0.9
CC(=O)N/C=C\C#N → CC(=O)N=C=CC=N: 36.6 ± 0.6
NC1=COC(O)/C1=C/O → NC(C=O)=C1[C@@H](O)[C@@H]1O: 28.1 ± 0.7
C=N/C(=N/C(C)=O)OC → C=NC(=O)/N=C(/C)OC: -2.8 ± 0.6
C=Cc1c(NS)coc1CBr → C=c1occ(NS)/c1=C\CBr: 10.0 ± 0.8
NCC=C=C=C=O → C=CC#CC(N)=O: -27.0 ± 0.5
O=C/C=C1\NCCC1O → N=C1C=COCCC1O: 15.0 ± 0.6
CCC1(C)C=CC(C)=C1 → CCC1C=C(C)C=C1C: -2.3 ± 0.4
CCC1(C)C=CC(C)=C1 → CCC1=CC=C(C)C1C: -2.2 ± 0.4
CC1=C=CC(N)=CC1C → C[C@@H]1C#CC=C(N)[C@H]1C: 13.6 ± 0.6